Lowest calculated barriers found (electronic energies, gas phase; reactants and products apart; from a machine-learned potential)

{
  "reactant": "FC1=NCCN1.O/C(S)=C(/F)Cl",
  "reactions_kcal_mol": [
    {
      "product": "O=C(S)C(F)(Cl)C1(F)NCCN1",
      "barrier": 9.4,
      "reaction_energy": -36.5,
      "error": 0.8,
      "type": "addition"
    },
    {
      "product": "OC(=S)[C@@](F)(Cl)N1CCN[C@@H]1F",
      "barrier": 38.6,
      "reaction_energy": -27.9,
      "error": 0.8,
      "type": "addition"
    },
    {
      "product": "O[C@@](S)([C@@H](F)Cl)N1CCN=C1F",
      "barrier": 41.9,
      "reaction_energy": -22.9,
      "error": 0.8,
      "type": "addition"
    },
    {
      "product": "O[C@@H](S)[C@@](F)(Cl)N1CCN=C1F",
      "barrier": 48.7,
      "reaction_energy": -22.9,
      "error": 0.8,
      "type": "addition"
    }
  ]
}

{
  "reactant": "Br/C=C/C1C=C1.CC(Br)C#N",
  "reactions_kcal_mol": [
    {
      "product": "C[C@@H](Br)C(=N)[C@H]1C=C1/C=C/Br",
      "barrier": 31.8,
      "reaction_energy": -19.7,
      "error": 0.8,
      "type": "addition"
    }
  ]
}

{
  "reactant": "C[C@@H]1C(=O)[C@@H]1S",
  "reactions_kcal_mol": [
    {
      "product": "C/C=C\\S.[C-]#[O+]",
      "barrier": 28.1,
      "reaction_energy": -20.3,
      "error": 0.4,
      "type": "retro-[2+1] cycloaddition"
    },
    {
      "product": "C/C=C(\\S)C=O",
      "barrier": 64.3,
      "reaction_energy": -28.0,
      "error": 0.5
    }
  ]
}